Computed reactant, transition state and product (gas phase, no zero-point energy; machine-learned potential, ±0.8 kcal/mol)

C=C(N)S[C@@]1(C)C=N[C@@]1(C)O → C=C(N)S/C(C)=C\N=C(/C)O (ring opening)

Reactant (Å):
C -1.7 1.9 -2.2
C -1.6 1.4 -1.0
N -1.8 2.1 0.2
S -1.3 -0.3 -0.8
C 0.2 -0.3 0.2
C 1.4 0.4 -0.5
C 0.1 0.1 1.7
N 0.2 -1.1 2.2
C 0.5 -1.7 0.9
C 1.9 -2.3 0.8
O -0.4 -2.7 0.6
H -2.0 2.9 -2.4
H -1.4 1.3 -3.1
H -2.4 1.7 0.9
H -2.1 3.1 0.0
H 1.1 1.4 -0.8
H 2.3 0.5 0.1
H 1.6 -0.1 -1.5
H -0.1 1.0 2.2
H 2.1 -2.6 -0.3
H 2.6 -1.5 1.0
H 2.0 -3.1 1.4
H -1.3 -2.4 0.8

Transition state (Å), 24.3 kcal/mol above it:
C -1.8 1.8 -2.3
C -1.6 1.4 -1.1
N -1.7 2.2 0.1
S -1.0 -0.3 -0.8
C 0.5 0.0 0.2
C 1.5 0.8 -0.5
C 0.3 0.0 1.6
N -0.1 -1.1 2.1
C 0.2 -2.0 1.0
C 1.6 -2.5 0.8
O -0.7 -2.9 0.7
H -2.3 2.8 -2.5
H -1.6 1.2 -3.2
H -2.0 1.7 0.9
H -2.2 3.0 -0.1
H 1.1 1.8 -0.9
H 2.3 1.0 0.2
H 1.9 0.3 -1.4
H 0.6 0.8 2.3
H 1.8 -2.8 -0.2
H 2.4 -1.7 1.1
H 1.8 -3.4 1.4
H -1.5 -2.6 0.9

Product (Å), at -17.7 kcal/mol:
C -1.2 1.7 -2.8
C -1.1 1.4 -1.5
N -1.6 2.1 -0.4
S -0.3 -0.1 -1.0
C 0.7 0.5 0.3
C 1.6 1.6 0.0
C 0.7 -0.1 1.5
N -0.1 -1.1 2.0
C -0.1 -2.3 1.4
C 0.8 -2.9 0.4
O -1.1 -3.2 1.9
H -1.8 2.5 -3.1
H -0.7 1.1 -3.5
H -2.0 1.5 0.4
H -2.3 2.8 -0.7
H 1.0 2.5 -0.2
H 2.2 1.9 0.9
H 2.3 1.4 -0.8
H 1.4 0.2 2.3
H 0.2 -3.1 -0.5
H 1.5 -2.2 0.1
H 1.2 -3.8 0.8
H -1.6 -2.7 2.5

Changing bonds at start, saddle and product (Å; atoms numbered as listed): C5–C9 1.59, 2.17, 3.11